Calculated reactions, lowest barriers found (gas phase, no zero-point energy; reactants and products apart; closed-shell steps only)

reactant: C=CC(C)(N)CCC
product: C=[C-]C(C)([NH3+])CCC
barrier: 304 ± 2 kJ/mol
reaction energy: +295 ± 2 kJ/mol

reactant: C=CC(C)(N)CCC
product: C=CC(=C)CCC.N
barrier: 312 ± 2 kJ/mol
reaction energy: +55 ± 2 kJ/mol

reactant: C=CC(C)(N)CCC
product: C=C/C(C)=C/CC.N
barrier: 327 ± 2 kJ/mol
reaction energy: +48 ± 2 kJ/mol

reactant: C=CC(C)(N)CCC
product: CCC[C@]1(C)N[C@H]1C
barrier: 343 ± 9 kJ/mol
reaction energy: +30 ± 2 kJ/mol

reactant: C=CC(C)(N)CCC
product: C=C.CCCC(C)=N
barrier: 422 ± 2 kJ/mol
reaction energy: +74 ± 2 kJ/mol

reactant: C=CC(C)(N)CCC
product: C=CC(C)=N.CCC
barrier: 423 ± 2 kJ/mol
reaction energy: +57 ± 2 kJ/mol

reactant: CC1(F)CSS1.O=C1C2CN12
product: OC1=CCN1CC1(F)CSS1
barrier: 246 ± 9 kJ/mol
reaction energy: -107 ± 3 kJ/mol

reactant: C/C(=C(\O)S)C(C)(C)S
product: CC(C)=C(C)C(O)=S.S
barrier: 88 ± 3 kJ/mol
reaction energy: +3 ± 3 kJ/mol

reactant: C/C(=C(\O)S)C(C)(C)S
product: CC(=C=S)C(C)(C)S.O
barrier: 172 ± 3 kJ/mol
reaction energy: +40 ± 3 kJ/mol

reactant: C/C(=C(\O)S)C(C)(C)S
product: CC(C)=C(C)C(=O)S.S
barrier: 177 ± 3 kJ/mol
reaction energy: -7 ± 3 kJ/mol

reactant: C/C(=C(\O)S)C(C)(C)S
product: CC(=C=O)C(C)(C)S.S
barrier: 203 ± 3 kJ/mol
reaction energy: +39 ± 3 kJ/mol

reactant: C/C(=C(\O)S)C(C)(C)S
product: C.C/C(S)=C(\C)C(O)=S
barrier: 238 ± 3 kJ/mol
reaction energy: -3 ± 3 kJ/mol

reactant: C/N=C/C(C)(O)C=S
product: C/N=C/[C@]1(C)O[C@H]1S
barrier: 220 ± 2 kJ/mol
reaction energy: +57 ± 2 kJ/mol

reactant: C/N=C/C(C)(O)C=S
product: C=N[C@H]1[C@H](S)[C@@]1(C)O
barrier: 224 ± 2 kJ/mol
reaction energy: +47 ± 2 kJ/mol

reactant: C/N=C/C(C)(O)C=S
product: C/N=C/C(=O)CCS
barrier: 255 ± 2 kJ/mol
reaction energy: -40 ± 2 kJ/mol

reactant: C/N=C/C(C)(O)C=S
product: C=C(O)/C=N/C.C=S
barrier: 282 ± 2 kJ/mol
reaction energy: +92 ± 2 kJ/mol

reactant: C/N=C/C(C)(O)C=S
product: C=NC.CC(=O)C=S
barrier: 406 ± 2 kJ/mol
reaction energy: +79 ± 2 kJ/mol

reactant: CC/C(NO)=C(/N)CO
product: CCC(=N)C(=N)CO.O
barrier: 74 ± 3 kJ/mol
reaction energy: -138 ± 3 kJ/mol

reactant: C=C(S)C1=NC1
product: C=C1S/C1=N\C
barrier: 178 ± 2 kJ/mol
reaction energy: -24 ± 2 kJ/mol

reactant: C=C(S)C1=NC1
product: CC(=S)C1=NC1
barrier: 253 ± 2 kJ/mol
reaction energy: -3 ± 2 kJ/mol

reactant: C=C(S)C1=NC1
product: C/C(S)=C1C=N\1
barrier: 339 ± 2 kJ/mol
reaction energy: +60 ± 2 kJ/mol

reactant: CC([SiH3])N1C=CCC1
product: C1=NCCC1.C=C[SiH3]
barrier: 227 ± 3 kJ/mol
reaction energy: +48 ± 2 kJ/mol

reactant: CC([SiH3])N1C=CCC1
product: CC([SiH2-])[N+]1=CCCC1
barrier: 243 ± 9 kJ/mol
reaction energy: +134 ± 2 kJ/mol

reactant: CC([SiH3])N1C=CCC1
product: CC([SiH3])[NH+]1C=C[CH-]C1
barrier: 273 ± 2 kJ/mol
reaction energy: +190 ± 2 kJ/mol

reactant: C=CC1(C/C=C\O)CS1
product: O=C[C@H]1CC[C@@]2(CS2)C1
barrier: 179 ± 3 kJ/mol
reaction energy: -101 ± 3 kJ/mol

reactant: C=CC1(C/C=C\O)CS1
product: C=CC1(CCC=O)CS1
barrier: 203 ± 3 kJ/mol
reaction energy: -26 ± 3 kJ/mol

reactant: C=CC1(C/C=C\O)CS1
product: C=C/C(=C/C=C\O)CS
barrier: 209 ± 9 kJ/mol
reaction energy: -20 ± 3 kJ/mol

reactant: C=CC1(C/C=C\O)CS1
product: C=C=C(CS)C/C=C\O
barrier: 216 ± 3 kJ/mol
reaction energy: +61 ± 3 kJ/mol

reactant: C=CC1(C/C=C\O)CS1
product: C=CC(O)C/C=C1\CS1
barrier: 233 ± 3 kJ/mol
reaction energy: +44 ± 3 kJ/mol

reactant: C=CC1(C/C=C\O)CS1
product: OC1C=CC(CS)=CC1
barrier: 236 ± 9 kJ/mol
reaction energy: -81 ± 3 kJ/mol

reactant: C=CC1(C/C=C\O)CS1
product: C/C=C(\C=S)C/C=C\O
barrier: 246 ± 9 kJ/mol
reaction energy: -9 ± 3 kJ/mol

reactant: COC(C)C(OC)OC
product: CO.CO/C=C(/C)OC
barrier: 300 ± 2 kJ/mol
reaction energy: +90 ± 2 kJ/mol

reactant: COC(C)C(OC)OC
product: C=CC(OC)OC.CO
barrier: 305 ± 2 kJ/mol
reaction energy: +79 ± 2 kJ/mol

reactant: COC(C)C(OC)OC
product: COC.COC(C)C=O
barrier: 315 ± 2 kJ/mol
reaction energy: +52 ± 2 kJ/mol

reactant: COC(C)C(OC)OC
product: CC=C(OC)OC.CO
barrier: 329 ± 2 kJ/mol
reaction energy: +64 ± 2 kJ/mol

reactant: COC(C)C(OC)OC
product: C.COC(OC)C(C)=O
barrier: 368 ± 8 kJ/mol
reaction energy: -15 ± 2 kJ/mol

reactant: COC(C)C(OC)OC
product: C=O.COCC(C)OC
barrier: 388 ± 2 kJ/mol
reaction energy: +71 ± 2 kJ/mol

reactant: C=C(C)[C@H]1[C@@H](Br)CC(=C)N1O
product: C=C(C)[C@H]1[C@@H](Br)CC(C)=[N+]1[O-]
barrier: 117 ± 3 kJ/mol
reaction energy: -39 ± 3 kJ/mol

reactant: C=C(C)[C@H]1[C@@H](Br)CC(=C)N1O
product: CC1=CC(Br)C/C(=N/O)CC1
barrier: 149 ± 3 kJ/mol
reaction energy: -87 ± 3 kJ/mol

reactant: C=C(C)[C@H]1[C@@H](Br)CC(=C)N1O
product: CC1(C)CC2=C[C@H](Br)[C@H]1N2O
barrier: 352 ± 3 kJ/mol
reaction energy: +174 ± 3 kJ/mol

reactant: C=C(C)[C@H]1[C@@H](Br)CC(=C)N1O
product: C=C(/C=C/Br)N(O)C=C(C)C
barrier: 396 ± 3 kJ/mol
reaction energy: +69 ± 3 kJ/mol

reactant: C=C(C)[C@H]1[C@@H](Br)CC(=C)N1O
product: CC1=CC[C@H]2C[C@H](Br)[C@H]1N2O
barrier: 522 ± 3 kJ/mol
reaction energy: +286 ± 4 kJ/mol

reactant: C=C(N)CP.N=C(O)S
product: CC(=N)CP.N=C(O)S
barrier: 45 ± 3 kJ/mol
reaction energy: -15 ± 3 kJ/mol

reactant: C=C(N)CP.N=C(O)S
product: CC(=N)CP.NC(=O)S
barrier: 45 ± 3 kJ/mol
reaction energy: -78 ± 3 kJ/mol

reactant: CP[C@]1(C(C)=O)C[C@@H]1F
product: CP1[C@](C)(O)[C@]12C[C@@H]2F
barrier: 251 ± 3 kJ/mol
reaction energy: +84 ± 3 kJ/mol

reactant: CP[C@]1(C(C)=O)C[C@@H]1F
product: C/P=C(\C(C)=O)C(C)F
barrier: 271 ± 9 kJ/mol
reaction energy: -37 ± 3 kJ/mol

reactant: CP[C@]1(C(C)=O)C[C@@H]1F
product: C=CC(F)(PC)C(C)=O
barrier: 274 ± 9 kJ/mol
reaction energy: -19 ± 3 kJ/mol

reactant: CP[C@]1(C(C)=O)C[C@@H]1F
product: C=C(O)[C@@]1(PC)C[C@@H]1F
barrier: 284 ± 3 kJ/mol
reaction energy: +54 ± 3 kJ/mol

reactant: CP[C@]1(C(C)=O)C[C@@H]1F
product: CPC1(C(C)=O)C=C1.F
barrier: 338 ± 3 kJ/mol
reaction energy: +154 ± 3 kJ/mol